Calculated barriers (electronic energies, gas phase; ±0.03 eV)

CCCO[C:1](C)([F:2])[NH:3]N>>CCCO/[C:1](C)=[N:3]\N.[FH:2]
broken C1-F2, N3-H4; formed F2-H4
barrier 1.49 eV

CC[CH2:1][O:2][C:3](C)(N[NH2:5])[F:4]>>CC[CH2:1][NH:5]N[C:3](C)=[O:2].[FH:4]
broken C1-O2, C3-F4, N5-H6; formed C1-N5, F4-H6
barrier 3.06 eV

CCCO[C:1](F)([CH3:2])[NH:3]N>>CCCO[C:1](F)=[CH2:2].N[NH2:3]
broken C1-N3, C2-H4; formed N3-H4
barrier 3.20 eV

CCCO[C:1](F)([CH3:2])[NH:3]N>>CCCO/[C:1](F)=[N:3]\N.[CH4:2]
broken C1-C2, N3-H4; formed C2-H4
barrier 4.49 eV

ClC#CC(C(Cl)=[CH2:1])=[CH2:2]>>ClC#CC1=C(Cl)[CH2:1][CH2:2]1
formed C1-C2
barrier 1.82 eV

C=C(C#CCl)[C:2](=[CH2:1])[Cl:3]>>C=C(C#CCl)[C:2]#[CH:1].[ClH:3]
broken C1-H4, C2-Cl3; formed Cl3-H4
barrier 3.30 eV

C=[C:3](C#[C:4]Cl)[C:2](Cl)=[CH2:1]>>C=[C:3]=C=[CH:4]Cl.Cl[C:2]#[CH:1]
broken C1-H5, C2-C3; formed C4-H5
barrier 3.78 eV